Isomers by computed energy, eV (gas phase, electronic energies; best shapes found; ±0.02 eV)

CS(=O)(=O)CCC#N  0.00
N=C1CCS(=O)(=O)C1  0.11
CS(=O)(=O)CC=C=N  1.07
CS(=O)(=O)C1CC1=N  1.69
C=S1(=O)CCC(=N)O1  1.96
CS(=O)(O)=CCC#N  1.98
C=S(=O)(O)CCC#N  2.00

---

C=C(O)C/C(C)=C1\C=CC1S  0.00
C=C(O)CC(C)=C=C/C=C\S  0.13
CC1=C2C[C@H](CC(O)=C1)[C@@H]2S  0.27